Calculated barriers (gas phase, no zero-point energy; closed-shell steps only)

Reactions of C/C(=N/CO)C(F)C=O

| product | barrier (kcal/mol) |
|---|---|
| C=O.CC(=N)C(F)C=O | 46 ± 1 |
| C=N/C(C)=C(/F)C=O.O | 51 ± 1 |
| C[C@]1(/N=C/O)OC[C@@H]1F | 52 ± 1 |
| C=C(NCO)C(F)C=O | 65 ± 1 |
| CC(=N/CO)/C(F)=C\O | 71 ± 1 |
| C/C(C=C=O)=N/CO.F | 77 ± 1 |

---

Reactions of C=CC1([SiH3])O/C(=C/Cl)C1(C)C

| product | barrier (kcal/mol) |
|---|---|
| CC1(C)C(=O)C(Cl)CC=C1[SiH3] | 36 ± 1 |
| C=C(C)/C(=C\Cl)O/C([SiH3])=C\C | 45 ± 1 |
| CC(C)=C1OC([SiH3])=CCC1Cl | 46 ± 2 |
| C=C(C)/C(=C\Cl)O/C([SiH3])=C/C | 51 ± 1 |
| C=CC1([SiH2-])[O+]=C(CCl)C1(C)C | 60 ± 2 |

---

Reactions of CCC(C)(C#N)N=C=O

| product | barrier (kcal/mol) |
|---|---|
| C/C=C(/C)C#N.N#CO | 60 ± 1 |
| C=C(C#N)CC.N#CO | 60 ± 1 |
| C=C(C#N)CC.N=C=O | 70 ± 1 |
| C/C(C#N)=N/C=O.C=C | 72 ± 1 |
| C/C(C#N)=N\C=O.C=C | 73 ± 1 |
| CC1(C#N)CCC(O)=N1 | 80 ± 1 |
| CC1(C#N)CCC(=O)N1 | 89 ± 1 |
| CC/C(C#N)=N/C(C)=O | 93 ± 1 |

---

Reactions of C1=NC=NCC1

| product | barrier (kcal/mol) |
|---|---|
| C=C/N=C\N=C | 40 ± 1 |
| C1=CN=CNC1 | 49 ± 1 |
| C1=NCC2CN12 | 62 ± 1 |
| C1=N[C@H]2C[C@H]2N1 | 62 ± 1 |
| C1=N[CH-][NH+]=CC1 | 64 ± 1 |
| C1=N[C@H]2N[C@H]2C1 | 80 ± 1 |